Isomers by computed energy, kcal/mol (gas phase, no zero-point energy; best shapes found; ±0.6 kcal/mol)

C/N=C(\C)OC#[N+][O-]  0.0
CN1[C@@]2(C)O[C@]12N=O  13.9
[CH2-][N+]1=C(C)O/C1=N/O  33.7

---

CC[Si](S)(S)C(C)F  0.0
CC[Si@@H](S)[C@](C)(F)S  24.3
CC[Si@@H]([S-])[F+][C@H](C)S  38.9

---

O=C1CB(O)OCCO1  0.0
C=COC(=O)CB(O)O  1.0
C=COC(=C)OB(O)O  3.9

---

CC(=N)C(O[SiH3])C(C)=O  0.0
CC(=N)/C(O[SiH3])=C(\C)O  5.1
CC1=C(O[SiH3])C(C)(O)N1  21.2

---

CCC(=S)C(N)CC  0.0
C/C=C/C(N)(S)CC  3.8
C/C=C/C([NH3+])([S-])CC  23.7

---

C=CC/N=C/C(N)C(C)(C)F  0.0
CC1CN1/C=C(/N)C(C)(C)F  12.3
C[C@@H]1CN1[C@H]1N[C@H]1C(C)(C)F  24.9
[CH2-][N+](=C/C)/C=C(/N)C(C)(C)F  39.1

---

O=C1C=CC(O)(F)O1  0.0
C=CC(=O)OC(=O)F  7.3
O=C=CCOC(=O)F  15.5
C=C=C(O)OC(=O)F  42.0

---

CC#CC1(F)CCCN1  0.0
CC#C/C(F)=N/CCC  9.7
C=C=[C-]C1(F)CCC[NH2+]1  51.7

---

C[C@@H]1O[C@H]2NC[C@H]2[C@@H]1N  0.0
C[C@H](O)[C@@H](N)[C@H]1C=NC1  10.4
C=C[C@@H](N)[C@@H]1CN[C@@H]1O  11.3
CCO[C@H]1NC[C@H]1C=N  15.7
C[C@@H]1O[C@H]2[NH2+]C[C-]2[C@@H]1N  63.8
C[C@@H]1O[C@H]2NC[C-]2[C@@H]1[NH3+]  67.0

---

NC(F)(F)n1nccn1  0.0
NC(F)(F)n1ccnn1  2.0
N=C=C/N=N/C(N)(F)F  37.8
[C-]#[N+]N(N=C)C(N)(F)F  64.3